Easiest reactions found, calculated (gas phase, electronic energies; products apart; closed-shell steps only; ±3 kJ/mol)

Reactions of FC(Cl)=C=C(F)C1CC1
- FC1=CCC/C1=C(\F)Cl: Ea = 210 kJ/mol   energy change -174 kJ/mol
- FC1=CCC/C1=C(/F)Cl: Ea = 215 kJ/mol   energy change -176 kJ/mol
- FC#CC(F)(Cl)C1CC1: Ea = 236 kJ/mol   energy change 60 kJ/mol
- C=CCC(F)=C=C(F)Cl: Ea = 261 kJ/mol   energy change -15 kJ/mol
- Cl.FC#CC(F)=C1CC1: Ea = 266 kJ/mol   energy change 168 kJ/mol
- F.FC(C#CCl)=C1CC1: Ea = 295 kJ/mol   energy change 104 kJ/mol
- FC#C/C(F)=C/CCCl: Ea = 301 kJ/mol   energy change 18 kJ/mol
- C1=CC1.FC#CC(F)Cl: Ea = 355 kJ/mol   energy change 293 kJ/mol

Reactions of CC(C)OCSCC[SiH3]
- COC(C)C.[SiH3]CC=S: Ea = 285 kJ/mol   energy change 91 kJ/mol
- C=CC.OCSCC[SiH3]: Ea = 289 kJ/mol   energy change 81 kJ/mol
- C=S.CC(C)OCC[SiH3]: Ea = 315 kJ/mol   energy change 110 kJ/mol
- C=O.CC(C)SCC[SiH3]: Ea = 322 kJ/mol   energy change 55 kJ/mol
- CC(C)OC1[SiH2]CCS1.[H][H]: Ea = 346 kJ/mol   energy change 43 kJ/mol

Reactions of CCCN(P)C(C)CC
- C/C=C\C.CCCNP: Ea = 325 kJ/mol   energy change 75 kJ/mol
- C=CN(P)CCC.CC: Ea = 473 kJ/mol   energy change 74 kJ/mol